Loss of hydrogen bromide, calculated barrier and reaction energy (gas phase, no zero-point energy; products apart; closed-shell steps only; machine-learned potential, ±0.6 kcal/mol)

barrier, reaction energy in kcal/mol
C/C(Br)=C(/N)CF>>Br.C=C=C(N)CF  64  36
CC1=CC(O)(Br)CC1>>Br.CC1=CC(=O)CC1  17  4
C[C@@]1(Br)[C@H](S)C1(N)N>>Br.C=C1C(S)C1(N)N  64  32
CC[C@H]1O[C@H]([C@@H](C)Br)O1>>Br.C=C[C@H]1O[C@H](CC)O1  60  25
CN(C)C(=O)CBr>>Br.CN1CCC1=O  79  15
CC1=CC(O)(Br)CC1>>Br.CC1=CCC(O)=C1  24  19